Calculated barriers (gas phase, electronic energies; relative to separate molecules; closed-shell steps only)

product, barrier (kJ/mol)

From C[C@H]1N[C@@H]2CC[C@]12C=O
CC1[NH+]=CCC/C1=C\[O-]	89 ± 3
CC=N.O=CC1=CCC1	193 ± 9
C/C=C(\C=O)CCC=N	236 ± 9
C[C@@H](N)[C@]1(C=O)C=CC1	287 ± 3

From FP1CC2(CCN=CP2)O1
C=C1CCN=CP1.O=PF	124 ± 3
C=PF.O=C1CCN=CP1	281 ± 3

From CC(C)C(=O)C#CC(O)SN
CC(C)C(=O)C=C=CO.N=S	181 ± 3
CC(C)C(=O)C#CC(O)=S.N	223 ± 3
CC(C)C(O)=C=C1OC1SN	231 ± 3
CC(C)C(=O)C1C=C(O)SN1	276 ± 3
C#CC(=O)C(C)C.NSC=O	284 ± 3

From CCCC(=N)COC#N
CCCC1=NC1.N=C=O	264 ± 3
CCC1N[C]OCC1=N	319 ± 9
CCC1C(=N)COC1=N	346 ± 3
CCCC#N.COC#N	422 ± 3
CCC.N#CCOC#N	446 ± 3

From FC/N=C1\OCCC=C1Br
C=NC1(F)OCCC=C1Br	236 ± 3
C=C/C=C(/Br)C(=O)NCF	308 ± 3
C=C/C=C(Br)\C(O)=N\CF	325 ± 3
F/C=N\C1=C(Br)CCCO1	344 ± 3

From CN1SC[C@]2(C)N[C@H]12
C=N[C@H]1N[C@@]1(C)CS	277 ± 9
CC1=CSN(C)C1N	287 ± 2
CC1CSN(C)C1=N	290 ± 9
CC1=NCN(C)SC1	297 ± 2
C=C1CSN(C)C1N	307 ± 2
C[C@]12CSCN[C@H]1N2	382 ± 9

From O=C([O-])CCC1CO1
O=C1CCC([O-])CO1	86 ± 1
O=C(O)C/C=C/C[O-]	134 ± 1
O=C(O)CC/C=C/[O-]	226 ± 8
[O-]/C(O)=C\CC1CO1	231 ± 1
C=C([O-])CCC(=O)O	233 ± 8

From CN[C@]1(S)O[C@H]1CO
CNC(=S)C(O)CO	68 ± 2
C/N=C(\S)C(O)CO	73 ± 2
C[NH2+][C@]1([S-])O[C@H]1CO	127 ± 2
C/N=C1\OC1CO.S	157 ± 2
CNC(=O)C(S)CO	194 ± 2
CNC(=S)OCCO	210 ± 2
CNC(O)(S)/C=C\O	284 ± 2

From CCC(CCF)C(=O)[O-]
CC/C(CCF)=C(/[O-])O	227 ± 3
CC/C=C/CF.O=[C-]O	292 ± 3

From O=CC#CC1=NC(=S)[SiH2]CC1
O=CC=C=C1CC[SiH]2C(=S)N12	236 ± 3

From N=CCF.OC1C=CCN1
N[C@H](CF)[C@@H]1C=CN[C@H]1O	131 ± 3
O[C@H]1NC=C[C@@H]1NCCF	156 ± 3
O[C@H]1NCC[C@@H]1N/C=C/F	163 ± 3

From C=NP(C)CCCl
C/N=P/C.C=CCl	210 ± 2
C/P=N/CCl.C=C	230 ± 2
C=CCl.C=NPC	320 ± 9
CP1CC(Cl)CN1	375 ± 2